Calculated relative energies of isomers, kJ/mol (gas phase, no zero-point energy; best shapes found; from a machine-learned potential, ±3 kJ/mol)

CCC1=C[C@@](O)(CCl)O[C@@H]1C  0
CC/C(=C/C(=O)CCl)C(C)O  35
CCC(/C=C(\O)CCl)=C(/C)O  52

C=CSC(=O)C=N  0
C=CSC(=O)N=C  6
[C-]#[N+]C(O)SC=C  101
OC1=NC1CC=S  130
C=CSC1(O)C=N1  165
OC1=CN1CC=S  318

CC1=C[C@@H](Br)CS[C@@H]1N  0
C[C@]1(Br)C=CCS[C@@H]1N  5
C[C@]12[C@H](CS[C@@H]1N)[C@@H]2Br  49
C[C@@]1(C=N)[C@H](CS)[C@@H]1Br  107

COC1CC(N)=NC=N[SiH2]1  0
COC1=CC(N)=NCN[SiH2]1  7
COC12CC(N)=NCN1[SiH2]2  114
COC12CC(=N)NCN1[SiH2]2  126
COC1CC(N)=NCN=[SiH]1  138
COC1(C)[SiH2]N1CN=C=N  200

ON1[C@]2(F)CC[C@@]1(Cl)CC2  0
ONC1(Cl)CC=C(F)CC1  27
[O-][NH+]1C2(F)CCC1(Cl)CC2  89

CN1C=CCC1C=S  0
CN1C[C@@H]2C[C@H]1C2=S  64
C=NCC1CC=C1S  75
C[N+]1=CCC([S-])=CC1  78
C[N+]1=C[C@@]2([S-])C[C@H]2C1  97